Computed reactant, transition state and product (gas phase, no zero-point energy; ±0.7 kcal/mol)

CC[C@@]1(C)CC[C@@]1(F)Br → Br.CCC1(C)CC=C1F (loss of hydrogen bromide)

Start (Å)
C 1.3 -1.6 -1.2
C -0.1 -1.3 -0.6
C -0.3 0.1 -0.1
C 0.0 1.2 -1.1
C -1.6 0.4 0.6
C -0.9 1.2 1.7
C 0.4 0.5 1.3
F 1.5 1.3 1.2
Br 0.9 -1.0 2.4
H 1.6 -0.9 -2.1
H 1.4 -2.6 -1.5
H 2.1 -1.3 -0.4
H -0.8 -1.4 -1.4
H -0.3 -2.0 0.1
H 1.1 1.2 -1.4
H -0.6 1.0 -2.0
H -0.2 2.2 -0.8
H -2.4 0.9 0.0
H -2.1 -0.5 1.0
H -1.2 1.1 2.7
H -0.8 2.3 1.5

Saddle point (Å), 52.0 kcal/mol above the start
C 1.4 -1.5 -0.8
C -0.0 -1.2 -0.5
C -0.3 0.2 -0.3
C -0.1 1.1 -1.5
C -1.6 0.6 0.5
C -0.8 1.2 1.6
C 0.4 0.9 0.9
F 1.6 1.3 1.0
Br 0.5 -1.3 2.9
H 1.8 -1.0 -1.7
H 1.6 -2.6 -1.0
H 2.1 -1.3 0.0
H -0.6 -1.5 -1.4
H -0.3 -1.8 0.3
H 0.9 1.1 -1.9
H -0.8 0.8 -2.3
H -0.3 2.2 -1.3
H -2.3 1.3 -0.0
H -2.2 -0.3 0.8
H -0.6 0.4 2.4
H -1.0 2.2 2.2

Product (Å), 22.3 kcal/mol from the start
C 1.4 -1.4 -0.9
C -0.0 -1.1 -0.5
C -0.3 0.4 -0.4
C -0.2 1.2 -1.7
C -1.6 0.7 0.4
C -0.8 1.3 1.5
C 0.3 1.1 0.8
F 1.6 1.3 1.1
Br 0.1 -1.7 3.5
H 1.7 -1.0 -1.9
H 1.6 -2.5 -1.0
H 2.1 -1.0 -0.1
H -0.7 -1.5 -1.3
H -0.2 -1.6 0.4
H 0.9 1.2 -2.0
H -0.8 0.7 -2.4
H -0.5 2.2 -1.5
H -2.3 1.4 -0.1
H -2.2 -0.2 0.8
H -0.1 -0.5 2.7
H -1.0 1.8 2.5

Bond lengths, start to saddle to product (Å; atoms in order): C6-H20 1.08, 1.18, 2.35; C7-Br9 1.95, 3.02, 3.88; Br9-H20 2.91, 2.06, 1.43


CNNC1=CCOC(=O)N1 → C=CC(=N)NNC.O=C=O (retro-[4+2] cycloaddition)

Start (Å)
C 0.9 0.4 -2.5
N 1.6 0.0 -1.3
N 0.9 -1.0 -0.6
C 0.0 -0.4 0.3
C -1.1 -1.0 0.7
C -1.9 -0.3 1.7
O -1.0 0.4 2.7
C -0.0 1.1 2.2
O 0.6 1.9 2.8
N 0.4 0.8 0.9
H 1.5 1.1 -3.1
H 0.7 -0.5 -3.2
H 0.0 0.9 -2.3
H 2.5 -0.4 -1.5
H 0.5 -1.7 -1.2
H -1.4 -2.0 0.4
H -2.5 0.5 1.3
H -2.5 -0.9 2.4
H 1.2 1.2 0.5

Saddle point (Å), 22.0 kcal/mol above the start
C 1.2 0.5 -2.6
N 1.6 0.1 -1.3
N 0.6 -0.8 -0.8
C -0.2 -0.4 0.3
C -1.2 -1.2 0.8
C -2.0 -0.6 1.6
O -0.9 0.4 3.0
C -0.1 1.1 2.3
O 0.7 2.0 2.6
N 0.0 0.8 0.8
H 2.0 1.2 -3.0
H 0.9 -0.3 -3.3
H 0.3 1.2 -2.5
H 2.4 -0.4 -1.3
H 0.2 -1.5 -1.3
H -1.0 -2.3 0.8
H -2.4 0.4 1.4
H -2.7 -1.1 2.3
H 0.8 1.3 0.4

Product (Å), -5.7 kcal/mol from the start
C 1.0 0.5 -2.6
N 1.7 -0.1 -1.4
N 0.8 -1.0 -0.8
C 0.0 -0.5 0.3
C -1.0 -1.5 0.7
C -2.0 -1.1 1.6
O -1.4 1.9 3.2
C -0.4 2.4 2.9
O 0.6 3.0 2.6
N 0.2 0.6 0.9
H 1.8 1.1 -3.1
H 0.7 -0.3 -3.3
H 0.2 1.1 -2.3
H 2.5 -0.6 -1.6
H 0.3 -1.7 -1.4
H -1.1 -2.4 0.2
H -1.9 -0.2 2.1
H -2.7 -1.8 1.9
H 1.0 1.0 0.4

Bond lengths, start to saddle to product (Å; atoms in order): C6-O7 1.44, 2.02, 3.53; C8-N10 1.38, 1.52, 2.84


C=C1ONCCC1C → CC1CCNCC1=O ([1,3] shift of a group)

Start (Å)
C -0.2 -1.8 1.6
C -0.4 -0.7 0.8
O -1.5 0.1 0.9
N -1.2 1.5 1.1
C 0.1 1.9 0.5
C 0.3 1.1 -0.8
C 0.5 -0.4 -0.4
C 0.3 -1.3 -1.5
H 0.6 -2.5 1.5
H -1.0 -1.9 2.4
H -1.9 1.9 0.6
H 0.9 1.7 1.2
H 0.0 2.9 0.3
H 1.2 1.5 -1.3
H -0.5 1.2 -1.4
H 1.6 -0.5 -0.0
H 0.5 -2.4 -1.3
H 0.9 -1.1 -2.4
H -0.8 -1.3 -1.9

Saddle point (Å), 26.5 kcal/mol above the start
C -0.3 -1.9 1.6
C -0.6 -0.9 0.7
O -1.7 -0.3 0.8
N -1.1 2.0 1.3
C 0.2 2.0 0.5
C 0.2 1.1 -0.7
C 0.4 -0.4 -0.3
C 0.3 -1.3 -1.6
H 0.6 -2.5 1.4
H -1.0 -2.2 2.3
H -1.8 2.1 0.6
H 1.0 1.8 1.2
H 0.3 3.0 0.2
H 1.0 1.4 -1.3
H -0.7 1.2 -1.2
H 1.4 -0.5 0.1
H 0.5 -2.3 -1.3
H 1.0 -1.0 -2.3
H -0.7 -1.2 -2.0

Product (Å), -53.9 kcal/mol from the start
C -0.6 -0.4 1.8
C -0.7 -1.0 0.4
O -1.6 -1.8 0.1
N -0.5 1.0 1.7
C 0.5 1.5 0.8
C 0.4 1.0 -0.6
C 0.3 -0.6 -0.6
C 0.1 -1.2 -2.0
H 0.3 -0.8 2.2
H -1.5 -0.7 2.4
H -1.4 1.4 1.4
H 1.5 1.2 1.2
H 0.5 2.6 0.8
H 1.2 1.3 -1.2
H -0.5 1.3 -1.1
H 1.3 -0.9 -0.2
H 0.1 -2.2 -2.0
H 0.9 -0.9 -2.7
H -0.8 -0.8 -2.4

Changing bonds at start, saddle and product (Å; atoms numbered as listed): O3-N4 1.47, 2.39, 3.45; C1-N4 3.43, 3.97, 1.46